[1,3] hydrogen shift: 15 computed examples (gas phase, electronic energies; closed-shell steps only; ±3 kJ/mol)

(barrier, reaction energy; kJ/mol)
CCc1cc(NC(C)=O)[nH]n1 | CCC1=N[NH2+]C(/N=C(/C)[O-])=C1 | 311 | 153
CC(=O)Nc1cc(-c2ccc(F)cc2)[nH]n1 | C/C([O-])=N\C1=N[NH+]=C(c2ccc(F)cc2)C1 | 382 | 175
O=C(O)Cc1ccn[nH]1 | OC(O)=Cc1ccn[nH]1 | 307 | 88
FC(F)(F)Oc1cc(CCl)[nH]n1 | FC(F)(F)OC1=C/C(=C/Cl)[NH2+][N-]1 | 406 | 217
Cc1cc(C2CO2)[nH]n1 | C=C1C=C(C2CO2)NN1 | 353 | 137
CC(C)c1cc(N)[nH]n1 | CC(C)C1=N[NH2+]C([NH-])=C1 | 307 | 162
CC(=O)Cc1cc(C)n[nH]1 | C=C(O)Cc1cc(C)n[nH]1 | 294 | 47
CS(=O)(=O)c1cc(-c2ccc(F)cc2)[nH]n1 | C=S(=O)(O)c1cc(-c2ccc(F)cc2)[nH]n1 | 267 | 197
CS(=O)c1cc(C(F)F)[nH]n1 | [CH2-][S+](O)c1cc(C(F)F)[nH]n1 | 216 | 122
NC(=O)c1cc(C=O)[nH]n1 | N=C(O)c1cc(C=O)[nH]n1 | 214 | 68
C/C(C=O)=C(\F)N(CN)NS | C/C(C=O)=C(\F)[NH+](CN)N[S-] | 160 | 138
Sc1cc(-c2ccncc2)[nH]n1 | S=c1cc(-c2ccncc2)[nH][nH]1 | 174 | 41
N#CCc1cc(C(F)(F)F)n[nH]1 | N#C[CH-]C1=CC(C(F)(F)F)=N[NH2+]1 | 391 | 202
CC(=O)Cc1cc(N)[nH]n1 | CC(=O)Cc1cc([NH3+])[n-]n1 | 234 | 161
CC1=C(N)NC=CN1C | CC1C(=N)NC=CN1C | 241 | -50